Calculated reaction energies (gas phase, electronic energies; reactants and products apart; closed-shell steps only; from a machine-learned potential, ±0.7 kcal/mol)

reaction, reaction energy (kcal/mol)
CC[C@H](N)S[C@H](C)C(C)C>>CC(C)C(C)S.CCC=N  17.8
CC[C@H](N)S[C@H](C)C(C)C>>C=C.CC(C)C(C)S[CH-][NH3+]  81.1
C/C=C(\CCl)C(C)(N)ON>>C=CC(=C)C(C)(N)ON.Cl  19.5
C/C=C(\CCl)C(C)(N)ON>>C/C=C(\CCl)C(C)=N.NO  13.3
C/C=C(\CCl)C(C)(N)ON>>C/C=C1\[C@H](Cl)O[C@@]1(C)N.N  -19.0
C/C=C(\CCl)C(C)(N)ON>>C=C/C(CCl)=C(\C)ON.N  19.0
CCC(CC)P(C)C(C)F>>C=CP(C)C(CC)CC.F  12.8
NC(O)(O)PO.O=C=C(F)N=O>>NC(=O)PO.O=C(O)/C(F)=[NH+]/[O-]  -53.4
C[SiH](C)/C=C(\O)Br>>C[Si](C)=CC(=O)Br.[H][H]  29.5
C[SiH](C)/C=C(\O)Br>>Br.C[SiH](C)C=C=O  3.0
C[SiH](C)/C=C(\O)Br>>C.C/[SiH]=C\C(=O)Br  25.1
C[SiH](C)/C=C(\O)Br>>C.C/[SiH]=C/C(=O)Br  25.1
C[SiH](C)/C=C(\O)Br>>C[SiH](C)CC(=O)Br  -19.6
ONC1(Br)C=C(P)C=CC1>>Br.O/N=C1/C=C(P)C=CC1  3.5
ONC1(Br)C=C(P)C=CC1>>ONC1(Br)C=CC=C(P)C1  -1.8
ONC1(Br)C=C(P)C=CC1>>PC1=C[C@]2(Br)CC[C@H]1ON2  3.4
ONC1(Br)C=C(P)C=CC1>>ONC1C=C(P)C=C(Br)C1  6.1
ONC1(Br)C=C(P)C=CC1>>PC1=C[C@]2(Br)C[C@H](C1)ON2  0.0
ONC1(Br)C=C(P)C=CC1>>PC1=CCC[C@]2(Br)NO[C@H]12  13.8
ONC1(Br)C=C(P)C=CC1>>ON[C@]1(Br)C=C[C@@H]2[C@@H](P)[C@@H]21  13.0